Computed barriers for different R in [R]CC(=S)OCCl ([1,3] shift of a group) (gas phase, no zero-point energy; lowest routes found; machine-learned potential, ±0.5 kcal/mol)

R = bromo: S=C(CBr)OCCl → O=C(CBr)SCCl

barrier, reaction energy (kcal/mol)
- silyl  50.0  -12.6
- H  51.0  -11.6
- dimethylphosphino  51.3  -11.9
- bromo  51.4  -10.4
- formyl  51.6  -11.4